Calculated reactions, lowest barriers found (gas phase, no zero-point energy; products apart; closed-shell steps only)

reaction, barrier, reaction energy (kcal/mol)
CC1=C(F)CCCC1=S>>CC1=C(F)CCC=C1S,59.8 ± 0.6,9.2 ± 0.6
CC1=C(F)CCCC1=S>>CC1=C(S)CCC=C1F,66.4 ± 0.6,8.1 ± 0.6
CC1=C(F)CCCC1=S>>CC1=C2CCCC1(F)S2,67.9 ± 0.7,52.0 ± 0.7
CC1=C(F)CCCC1=S>>C[C@]12C(=S)CC[C@H]1[C@@H]2F,70.5 ± 2.1,19.0 ± 0.6
CC1=C(F)CCCC1=S>>CC1=C2S[C@H]2CC[C@H]1F,80.3 ± 2.1,26.5 ± 0.6
CC1=C(F)CCCC1=S>>CC1=C=CCCC1=S.F,91.5 ± 0.6,56.8 ± 0.6
CC1=C(F)CCCC1=S>>C=CC(=S)C(C)C(=C)F,100.1 ± 0.6,30.0 ± 0.6